Ring opening, calculated (gas phase, no zero-point energy; closed-shell steps only; machine-learned potential)

(reaction energy, barrier; kcal/mol)
CC(=O)OC1CC(N)=N1>>C=C(N)/N=C/OC(C)=O  1.4 ± 0.7  30.7 ± 0.6
FC1=NC(F)(Br)C1>>C=C(F)/N=C(/F)Br  -1.0 ± 0.5  38.4 ± 0.5
CCN(CBr)C1=COC1>>C=C(C=O)N(CC)CBr  -27.4 ± 0.6  28.7 ± 0.7
F[C@@H](Cl)[C@H](Br)[C@H]1CC=C1S>>C=C/C(S)=C/[C@@H](Br)[C@@H](F)Cl  -8.8 ± 0.7  34.8 ± 0.7
C=CC1(C)NC(C)=NO1>>C=C/C(C)=[NH+]/C(C)=N\[O-]  30.9 ± 0.6  47.9 ± 0.7
NC(=C=O)C1(N)CC=N1>>C=C/N=C(\N)C(N)=C=O  -18.8 ± 0.6  34.8 ± 0.6
NC1=NCC1CO>>C=N/C(N)=C\CO  5.5 ± 0.5  39.2 ± 0.5
C#COC1=CC1O>>C#CO[C]/C=C\O  -0.8 ± 0.3  28.2 ± 0.3
CC1(Br)CCC(=C=S)C1=O>>CC(Br)(C#[O+])CCC#C[S-]  75.3 ± 2.1  77.3 ± 2.1
C#CC1=CC2(F)CN12>>C#CC1=NCC(F)=C1  -51.2 ± 0.6  22.1 ± 0.6